Calculated reactions, lowest barriers found (gas phase, electronic energies; products apart; from a machine-learned potential, ±0.8 kcal/mol)

{
  "reactant": "NC(=O)c1cc(=O)[nH]c(=O)[nH]1",
  "reactions_kcal_mol": [
    {
      "product": "NC(=O)c1cc(O)nc(=O)[nH]1",
      "barrier": 45.3,
      "reaction_energy": 12.0,
      "type": "[1,3] hydrogen shift"
    },
    {
      "product": "N=C(C=C=O)C(N)=O.N=C=O",
      "barrier": 68.9,
      "reaction_energy": 52.2,
      "type": "retro-[4+2] cycloaddition"
    },
    {
      "product": "N=C=O.O=c1cc[nH]c(=O)[nH]1",
      "barrier": 85.2,
      "reaction_energy": 18.6,
      "type": "loss of isocyanic acid"
    },
    {
      "product": "NC(=O)C1=[NH+]C([O-])=NC(=O)C1",
      "barrier": 88.2,
      "reaction_energy": 46.6,
      "type": "hydrogen shift"
    },
    {
      "product": "NC(=O)C1=CC(=O)[NH2+]C([O-])=N1",
      "barrier": 90.0,
      "reaction_energy": 43.0,
      "type": "hydrogen shift"
    }
  ]
}